Isomers by computed energy, kcal/mol (gas phase, no zero-point energy; best shapes found; machine-learned potential, ±0.6 kcal/mol)

CC(=N)N=C=C(C)S < CC#C/N=C(/N)CS < C=C(N)N=C=C(C)S < C/C(N)=N\C1=C(S)C1
0, 3, 5, 18